Easiest reactions found, calculated (gas phase, no zero-point energy; relative to separate molecules; ±3 kJ/mol)

**C=C/C=C/C=O.[CH2-][S+](C)C**

| product | reaction energy (kJ/mol) | barrier (kJ/mol) | kind |
|---|---|---|---|
| C[S+](C)CC/C=C/C=C/[O-] | -49 | 47 | addition |
| C=C[CH-]C(C=O)C[S+](C)C | -20 | 96 | addition |